Calculated start, saddle point and product (gas phase, electronic energies; ±0.6 kcal/mol)

CC(=O)[O-].CSCC(=O)SC → CC(=O)O.CS/C=C(\[O-])SC (hydrogen transfer between molecules)

Start (Å)
C -1.36 1.56 0.19
C -1.79 0.23 -0.36
O -2.21 -0.70 0.27
S -1.56 0.14 -2.14
C -1.41 -1.64 -2.27
S -1.94 1.92 1.85
C -0.83 0.82 2.75
H -0.26 1.55 0.19
H -1.70 2.36 -0.48
H -2.28 -2.12 -1.84
H -1.32 -1.89 -3.32
H -0.51 -1.93 -1.72
H -1.13 -0.21 2.60
H -0.90 1.09 3.80
H 0.19 0.97 2.39
C 3.29 -0.40 -0.25
C 1.85 0.02 0.07
O 0.94 -0.78 -0.24
O 1.71 1.15 0.60
H 3.61 0.11 -1.16
H 3.96 -0.10 0.55
H 3.35 -1.48 -0.41

Saddle point (Å), 11.0 kcal/mol above the start
C -1.23 1.46 0.26
C -1.83 0.26 -0.27
O -2.28 -0.69 0.34
S -1.71 0.19 -2.09
C -1.74 -1.60 -2.26
S -1.70 1.95 1.90
C -0.66 0.83 2.88
H 0.20 1.11 0.24
H -1.20 2.29 -0.44
H -2.62 -2.00 -1.76
H -1.77 -1.83 -3.32
H -0.84 -2.01 -1.80
H -0.90 -0.20 2.62
H -0.89 1.01 3.93
H 0.39 1.03 2.69
C 3.29 -0.21 -0.34
C 1.78 -0.16 -0.16
O 1.09 -1.14 -0.38
O 1.37 1.01 0.23
H 3.55 0.38 -1.22
H 3.79 0.23 0.51
H 3.61 -1.24 -0.49

Product (Å), +9.3 kcal/mol from the start
C -1.41 1.52 0.29
C -1.96 0.34 -0.23
O -2.48 -0.62 0.34
S -1.74 0.25 -2.08
C -1.74 -1.54 -2.23
S -1.77 1.99 1.95
C -0.68 0.89 2.88
H 0.38 0.92 0.16
H -1.09 2.29 -0.39
H -2.59 -1.93 -1.67
H -1.84 -1.79 -3.28
H -0.82 -1.95 -1.83
H -0.91 -0.14 2.61
H -0.89 1.04 3.94
H 0.36 1.10 2.68
C 3.35 -0.27 -0.37
C 1.85 -0.29 -0.22
O 1.18 -1.29 -0.38
O 1.39 0.90 0.11
H 3.61 0.35 -1.23
H 3.81 0.18 0.50
H 3.72 -1.28 -0.52

Changing bonds at start, saddle and product (Å; atoms numbered as listed): C1–H8 1.10, 1.47, 1.89; H8–O19 2.05, 1.17, 1.01


O=C1NC(O)/C1=C\Cl → NC(=O)/C(C=O)=C/Cl

Start (Å)
O 0.86 2.08 1.27
C 0.55 1.23 0.48
N 0.55 1.17 -0.90
C 0.16 -0.24 -0.99
O -0.98 -0.52 -1.73
C 0.06 -0.19 0.53
C -0.30 -1.01 1.51
Cl -0.78 -2.63 1.23
H 1.01 1.76 -1.57
H 0.94 -0.90 -1.37
H -1.70 -0.00 -1.36
H -0.30 -0.70 2.55

Saddle point (Å), 44.2 kcal/mol above the start
O 0.60 1.82 1.38
C 0.38 1.20 0.36
N 0.50 1.50 -0.94
C -0.10 -0.76 -0.99
O -1.00 -0.44 -1.85
C -0.03 -0.26 0.36
C -0.08 -1.01 1.46
Cl -0.39 -2.70 1.42
H 0.93 2.42 -1.07
H 0.51 -1.60 -1.30
H -1.32 0.45 -1.61
H 0.07 -0.57 2.43

Product (Å), -19.0 kcal/mol from the start
O 0.37 1.61 1.43
C 0.17 1.10 0.34
N 0.08 1.80 -0.81
C -0.24 -1.09 -1.08
O -0.33 -0.54 -2.16
C 0.00 -0.39 0.20
C 0.08 -1.07 1.36
Cl -0.08 -2.77 1.53
H 0.18 2.80 -0.76
H -0.33 -2.18 -1.00
H -0.08 1.32 -1.68
H 0.26 -0.54 2.28

Changing bonds at start, saddle and product (Å; atoms numbered as listed): N3–C4 1.47, 2.34, 2.92; O5–H11 0.96, 0.98, 1.94; N3–H11 2.58, 2.21, 1.01


C#CCCC(=O)OOC → C#CCCC(=O)O.C=O (loss of formaldehyde)

Start (Å)
C 0.38 -0.44 -0.64
C -0.23 0.77 0.02
O 0.30 1.51 0.79
O -1.52 0.88 -0.40
O -2.12 2.10 0.09
C -2.74 1.78 1.32
C 1.80 -0.67 -0.14
C 2.41 -1.82 -0.81
C 2.88 -2.77 -1.38
H -0.25 -1.31 -0.45
H 0.37 -0.28 -1.72
H -2.00 1.50 2.07
H -3.47 0.98 1.19
H -3.24 2.70 1.61
H 1.79 -0.84 0.94
H 2.40 0.22 -0.31
H 3.31 -3.60 -1.89

Saddle point (Å), 37.1 kcal/mol above the start
C 0.32 -0.50 -0.69
C -0.41 0.70 -0.13
O -0.22 1.09 1.04
O -1.23 1.28 -0.93
O -2.76 1.89 -0.07
C -2.71 1.79 1.25
C 1.72 -0.62 -0.10
C 2.44 -1.75 -0.67
C 3.02 -2.68 -1.17
H -0.27 -1.39 -0.45
H 0.35 -0.41 -1.77
H -1.57 1.50 1.46
H -3.30 0.97 1.67
H -2.77 2.75 1.76
H 1.66 -0.72 0.99
H 2.28 0.30 -0.29
H 3.54 -3.50 -1.60

Product (Å), -48.9 kcal/mol from the start
C 1.43 -0.72 -1.29
C 0.72 0.58 -1.06
O 0.23 0.67 0.19
O 0.59 1.47 -1.87
O -6.36 2.66 1.56
C -6.46 2.48 2.75
C 2.75 -0.76 -0.50
C 3.46 -2.02 -0.73
C 4.04 -3.05 -0.95
H 0.79 -1.54 -0.97
H 1.63 -0.81 -2.35
H -0.20 1.53 0.26
H -6.86 1.54 3.16
H -6.15 3.25 3.48
H 2.54 -0.66 0.57
H 3.38 0.07 -0.79
H 4.55 -3.97 -1.13

Changing bonds at start, saddle and product (Å; atoms numbered as listed): O4–O5 1.44, 1.86, 7.84; C6–H12 1.09, 1.19, 6.80; O3–H12 2.63, 1.47, 0.97